Computed reactions, easiest found (gas phase, no zero-point energy; relative to separate molecules; products apart, ions in contact; ±2 kJ/mol)

From NC1(Br)CCNC1
- Br.NC1=CCNC1: barrier 87 kJ/mol, reaction energy 94 kJ/mol  (loss of hydrogen bromide)
- Br.NC1=CNCC1: barrier 101 kJ/mol, reaction energy 92 kJ/mol  (loss of hydrogen bromide)
- N[C@@H]1CCN[C@@H]1Br: barrier 196 kJ/mol, reaction energy -6 kJ/mol
- N[C@@H]1CNC[C@@H]1Br: barrier 223 kJ/mol, reaction energy 27 kJ/mol
- NC1=CC[NH2+]C1.[Br-]: barrier 260 kJ/mol, reaction energy 17 kJ/mol  (loss of bromide)

* * *

From CCCOC=N.N#CC1NS1
- CCCO/C=N/C(=N)C1NS1: barrier 199 kJ/mol, reaction energy -66 kJ/mol  (addition)
- CCCOCNN=C=C1NS1: barrier 331 kJ/mol, reaction energy 210 kJ/mol  (addition)